Lowest calculated barriers found (gas phase, electronic energies; reactants and products apart; machine-learned potential, ±0.6 kcal/mol)

# C=C[C@@H](Br)[C@](C)(Cl)CN

| product | barrier (kcal/mol) | reaction energy (kcal/mol) | kind |
|---|---|---|---|
| C=CC(Br)C(=C)CN.Cl | 49 | 20 | loss of hydrogen chloride |
| C=CC(Br)/C(C)=C\N.Cl | 54 | 13 | loss of hydrogen chloride |
| C=C[C@H](CN)[C@@](C)(Cl)Br | 62 | 4 |  |
| Br.C=C=CC(C)(Cl)CN | 63 | 30 | loss of hydrogen bromide |
| C/C(Cl)=C\N.C/C=C/Br | 64 | 22 |  |
| C/C=C\Br.C=C(Cl)CN | 66 | 25 |  |
| C[C@H]1[C@@H](N)[C@@](C)(Cl)[C@@H]1Br | 88 | -4 |  |

# C/[O+]=C(/O)CS(C)=O

| product | barrier (kcal/mol) | reaction energy (kcal/mol) | kind |
|---|---|---|---|
| C[OH+]C(=O)CS(C)=O | 47 | 21 | [1,3] hydrogen shift |

# C#C/C=C(\C)O.CC/C=C/NS

| product | barrier (kcal/mol) | reaction energy (kcal/mol) | kind |
|---|---|---|---|
| C#C[C@@H]([C@H](C)O)[C@H](/C=N/S)CC | 36 | -21 | addition |
| CC/C=C/NS/C=C/C=C(\C)O | 40 | -39 | addition |

# CC(O)=C=C1CCN1N

| product | barrier (kcal/mol) | reaction energy (kcal/mol) | kind |
|---|---|---|---|
| CC(=O)C#CCCNN | 34 | -10 |  |
| CC(=O)/C=C1/CCN1N | 39 | -30 | [1,3] hydrogen shift |
| CC(O)C#CCCN=N | 46 | -3 |  |
| CCN(N)C#CC(C)=O | 57 | -8 |  |
| C=C(O)C#CCCNN | 62 | 0 |  |

# NC1=COCSC1F

| product | barrier (kcal/mol) | reaction energy (kcal/mol) | kind |
|---|---|---|---|
| C=S.N/C(C=O)=C\F | 38 | 23 | retro-[4+2] cycloaddition |
| C=S.N/C(C=O)=C/F | 43 | 35 | retro-[4+2] cycloaddition |
| N/C(C=S)=C/OCF | 77 | 8 |  |
| N=C1COCSC1F | 86 | 1 | [1,3] hydrogen shift |
| N=C=COCSCF | 120 | 36 |  |

# C/C([O-])=C\C(=O)CCl

| product | barrier (kcal/mol) | reaction energy (kcal/mol) | kind |
|---|---|---|---|
| C/C([O-])=C\C(O)=C\Cl | 47 | 19 | [1,3] hydrogen shift |
| C=C(O)/C=C(/[O-])CCl | 53 | 21 | [1,3] hydrogen shift |
| CC(O)=C=C([O-])CCl | 64 | 37 | [1,3] hydrogen shift |
| CC([O-])=C=C(O)CCl | 64 | 35 | [1,3] hydrogen shift |